Computed reactions, easiest found (electronic energies, gas phase; products apart; closed-shell steps only)

COS(=O)(=O)OCCO

| product | reaction energy (kJ/mol) | barrier (kJ/mol) | kind |
|---|---|---|---|
| C=CO.COS(=O)(=O)O | 47 ± 3 | 191 ± 3 |  |
| COS1(=O)(O)OCCO1 | 181 ± 3 | 203 ± 3 |  |
| CO.O=S1(=O)OCCO1 | 55 ± 3 | 281 ± 3 | loss of methanol |
| C=COS(=O)(=O)OC.O | 51 ± 3 | 310 ± 3 | loss of water |
| C=O.COS(=O)(=O)OC | 82 ± 3 | 390 ± 3 | loss of formaldehyde |
| COS(=O)(=O)OC(C)O | -50 ± 3 | 456 ± 3 |  |

C[C@H]1[C@@H](C)OCC[C@H]1N

| product | reaction energy (kJ/mol) | barrier (kJ/mol) | kind |
|---|---|---|---|
| C[C@H]1OCC=C[C@H]1C.N | 64 ± 3 | 324 ± 3 | loss of ammonia |
| C=C[C@@H](N)[C@@H](C)[C@@H](C)O | 47 ± 3 | 345 ± 3 |  |
| C/C=C(/C)C(N)CCO | 66 ± 3 | 358 ± 3 |  |
| C[C-]1[C@@H](C)OCC[C@H]1[NH3+] | 305 ± 3 | 360 ± 3 | [1,3] hydrogen shift |
| CC[C@H](C)[C@H](N)CC=O | 15 ± 3 | 394 ± 9 |  |
| CCC[C@@H](N)[C@@H](C)C=O | 13 ± 3 | 467 ± 9 |  |
| C=COCCC(N)CC | 88 ± 3 | 481 ± 3 |  |

O/C(F)=C(\O)S

| product | reaction energy (kJ/mol) | barrier (kJ/mol) | kind |
|---|---|---|---|
| [O-]/C(F)=C(\[OH2+])S | 128 ± 2 | 144 ± 2 | [1,4] hydrogen shift |
| O.OC(F)=C=S | 121 ± 2 | 201 ± 2 | loss of water |
| F.OC([S-])=C=[OH+] | 179 ± 2 | 218 ± 2 | loss of hydrogen fluoride |
| F.O=C=C(O)S | 61 ± 2 | 242 ± 2 | loss of hydrogen fluoride |
| O=C=C(O)F.S | 139 ± 2 | 245 ± 2 | loss of hydrogen sulfide |

CC(C)=C(OBN)OC(N)=O

| product | reaction energy (kJ/mol) | barrier (kJ/mol) | kind |
|---|---|---|---|
| CC(C)=C1OB(N)OC(N)O1 | -89 ± 3 | 157 ± 3 |  |
| C=C(C)C(=O)OBN.NC=O | 24 ± 3 | 228 ± 9 |  |

CN1CC(=N)N=C(F)O1

| product | reaction energy (kJ/mol) | barrier (kJ/mol) | kind |
|---|---|---|---|
| C=NC.N=C=NC(=O)F | -52 ± 3 | 131 ± 3 | retro-[4+2] cycloaddition |
| C=NCC(=N)NC(=O)F | -188 ± 3 | 152 ± 3 |  |
| C/N=C\C(N)=N/C(=O)F | -166 ± 3 | 193 ± 3 |  |
| C=NO/C(F)=N\C(=C)N | 76 ± 3 | 243 ± 3 |  |

N/C=C1/ONC1=O

| product | reaction energy (kJ/mol) | barrier (kJ/mol) | kind |
|---|---|---|---|
| N=CC(=O)C(=N)O | -190 ± 2 | 103 ± 9 |  |
| N=CC1=C(O)NO1 | 93 ± 2 | 122 ± 2 | [1,5] hydrogen shift |
| N/C=C1/ON=C1O | 44 ± 2 | 287 ± 2 | [1,3] hydrogen shift |